CC(C)CC=C=O with 5 partners: lowest calculated barriers found (gas phase, electronic energies; relative to separate molecules; ±0.6 kcal/mol)

hydrazine: CC(C)C/C=C(/[O-])[NH2+]N, barrier 0.9 kcal/mol, ΔE -0.1 kcal/mol
diazomethane: CC(C)C/C=C1\CN=NO1, barrier 10.2 kcal/mol, ΔE -12.9 kcal/mol
formonitrile oxide: CC(C)C/C=C1\OC=NO1, barrier 20.2 kcal/mol, ΔE -37.6 kcal/mol
1-methoxybutadiene: CO[C@@H]1C=CC[C@H](CC(C)C)C1=O, barrier 34.5 kcal/mol, ΔE -41.1 kcal/mol
methyl hydroperoxide: COOC(=O)CCC(C)C, barrier 35.0 kcal/mol, ΔE -38.8 kcal/mol